Isomers by computed energy, kcal/mol (gas phase, electronic energies; best shapes found; from a machine-learned potential, ±0.6 kcal/mol)

| isomer | energy |
|---|---|
| CCC/N=C/CCOCC | 0 |
| CCCN/C=C\COCC | 4 |
| CCCN/C=C/COCC | 6 |

| isomer | energy |
|---|---|
| CC1=C(C)[C@H](C)[C@@H](C)C=N1 | 0 |
| C=C1C(C)=NC[C@H](C)[C@H]1C | 0 |
| C=C1NC[C@H](C)[C@@H](C)C1=C | 8 |

| isomer | energy |
|---|---|
| CB1CCC(C)C1=C=O | 0 |
| CC#C[B-](C)(C#[O+])CC | 30 |
| CC#CC(=O)B(C)CC | 46 |

| isomer | energy |
|---|---|
| CC[C@]1(NC)S[C@H]1C | 0 |
| CC/C(=N\C)C(C)S | 1 |
| CC/C(NC)=C(/C)S | 5 |
| C/C=C(/CC)N(C)S | 18 |

| isomer | energy |
|---|---|
| OCC1CCCCN1 | 0 |
| CCCC/N=C/CO | 12 |
| C=NC(CO)CCC | 16 |

| isomer | energy |
|---|---|
| N=CC(Br)C(=O)OC=O | 0 |
| N=CC1(Br)OCOC1=O | 4 |
| O=C1OCONC=C1Br | 44 |
| O=C=C(Br)CNOC=O | 49 |
| O=C1OCON2CC12Br | 56 |
| OC12OCON1C=C2Br | 67 |
| [O-]C1=C(Br)C=N[OH+]CO1 | 84 |